Computed reactions and barriers (gas phase, electronic energies; products apart; closed-shell steps only; from a machine-learned potential)

CO/[C:2](Cl)=N/N=[CH2:1] → CO[C:2]1(Cl)N=N[CH2:1]1 (ring closure (ring of 4)): formed C1-C2; Ea = 52.9 ± 0.5 kcal/mol, ΔE 14.8 ± 0.5 kcal/mol

C=N/[N:1]=C(\Cl)[O:2][CH3:3] → C=N[N:1](C(Cl)=[O:2])[CH3:3] ([1,3] shift of a group): broken O2-C3; formed N1-C3; Ea = 53.8 ± 0.5 kcal/mol, ΔE -19.3 ± 0.5 kcal/mol

Cl/[C:2](=N\N=[CH2:1])O[CH3:3] → Cl[C:2]1(/N=N/[CH3:1])O[CH2:3]1 (rearrangement): broken C3-H4; formed C1-H4, C2-C3; Ea = 105.0 ± 0.5 kcal/mol, ΔE 18.2 ± 0.5 kcal/mol

C=CN(C#C[CH:2](C)C)C#[CH:1] → C=C[N+](=C=C=[C:2](C)C)[C-]=[CH2:1] ([1,6] hydrogen shift): broken C2-H3; formed C1-H3; Ea = 48.2 ± 0.7 kcal/mol, ΔE 29.5 ± 2.1 kcal/mol

CC(C)C#C[N:2](C#[CH:1])[CH:3]=[CH2:4] → CC(C)C#C[N:2]=C=[CH2:1].[CH:3]#[CH:4] (loss of acetylene): broken N2-C3, C4-H5; formed C1-H5; Ea = 61.9 ± 0.7 kcal/mol, ΔE 21.8 ± 0.7 kcal/mol

C=CN(C#[CH:1])C#[C:2]C(C)C → C=C[N+]1=C=[CH:1][C:2](C(C)C)=[C-]1 (ring closure (ring of 5)): formed C1-C2; Ea = 63.4 ± 2.2 kcal/mol, ΔE 22.2 ± 2.1 kcal/mol

CC[C@H]1SC(C)(C)[C@H:2]([OH:3])[S:1]1 → CCC(SC(C)(C)[CH:2]=[O:3])[SH:1] (rearrangement): broken S1-C2, O3-H4; formed S1-H4; Ea = 53.1 ± 0.7 kcal/mol, ΔE 11.8 ± 0.7 kcal/mol

CC[C@H:1]1SC(C)(C)[C@H:3]([OH:4])[S:2]1 → CC[CH:1](SC(C)(C)[CH:3]=[S:2])[OH:4] (rearrangement): broken C1-S2, C3-O4; formed C1-O4; Ea = 66.4 ± 0.7 kcal/mol, ΔE 18.8 ± 0.7 kcal/mol

CC[C@@H]1S[C@@H:1]([OH:2])[C:3](C)(C)S1 → CCC(S[CH:1]=[O:2])S[CH:3](C)C (rearrangement): broken C1-C3, O2-H4; formed C3-H4; Ea = 89.3 ± 0.7 kcal/mol, ΔE 6.7 ± 0.7 kcal/mol

CCCC[B:1](OCC)[C:2](=O)[CH3:3] → CCCC[B:1](OCC)[CH3:3].[O+]#[C-:2] (loss of carbon monoxide): broken B1-C2, C2-C3; formed B1-C3; Ea = 30.7 ± 0.8 kcal/mol, ΔE -2.5 ± 0.8 kcal/mol

CCCCB(C(C)=O)[O:1][CH2:2][CH3:3] → CCCCB(C(C)=O)[OH:1].[CH2:2]=[CH2:3] (loss of ethylene): broken O1-C2, C3-H4; formed O1-H4; Ea = 66.4 ± 0.8 kcal/mol, ΔE 12.6 ± 0.8 kcal/mol

CCOB(C(C)=O)[CH2:3][CH2:2][CH2:1]C → CCOB(C(C)=O)[CH3:3].C[CH:1]=[CH2:2] (loss of propene): broken C1-H4, C2-C3; formed C3-H4; Ea = 105.1 ± 0.9 kcal/mol, ΔE 20.1 ± 0.8 kcal/mol

C[S+](CC(=O)[CH:1]=[N+]([O-])[O-])[CH3:2] → C[S+](CC(=O)[CH2:1][N+](=O)[O-])[CH2-:2] ([1,5] hydrogen shift): broken C2-H3; formed C1-H3; Ea = 29.5 ± 0.8 kcal/mol, ΔE 16.5 ± 0.7 kcal/mol

C[S+](C)[CH2:2]C(=O)C=[N+]([O-])[O-:1] → C[S+](C)/[CH:2]=C([O-])/C=[N+](\[O-])[OH:1] ([1,5] hydrogen shift): broken C2-H3; formed O1-H3; Ea = 61.0 ± 0.7 kcal/mol, ΔE 2.1 ± 0.7 kcal/mol

O[CH2:4][NH:3][O:2]C(C(F)Cl)=[O:1] → FC(Cl)C([OH:1])=[O:2].O[CH:4]=[NH:3] (fragmentation): broken O2-N3, C4-H5; formed O1-H5; Ea = 43.4 ± 0.6 kcal/mol, ΔE -34.4 ± 0.6 kcal/mol

FC(Cl)[C:2](ONC[OH:3])=[O:1] → F[C@@H](Cl)[C@@:2]1([OH:1])ONC[O:3]1 (rearrangement): broken O3-H4; formed O1-H4, C2-O3; Ea = 48.0 ± 0.6 kcal/mol, ΔE 1.5 ± 0.6 kcal/mol

FC(Cl)[C:2](ONC[OH:3])=[O:1] → F[C@@H](Cl)[C@:2]1([OH:1])ONC[O:3]1 (rearrangement): broken O3-H4; formed O1-H4, C2-O3; Ea = 49.7 ± 0.6 kcal/mol, ΔE 1.1 ± 0.6 kcal/mol

O=C(O[NH:1][CH2:2][OH:3])C(F)Cl → O=C(O[N:1]=[CH2:2])C(F)Cl.[OH2:3] (loss of water): broken N1-H4, C2-O3; formed O3-H4; Ea = 56.5 ± 0.6 kcal/mol, ΔE 9.0 ± 0.6 kcal/mol

O=[C:1](C(F)Cl)[O:2]NC[OH:3] → O=[C:1](C(F)Cl)[O:3]CN[OH:2] (rearrangement): broken C1-O2, O3-H4; formed C1-O3, O2-H4; Ea = 63.9 ± 0.7 kcal/mol, ΔE -0.4 ± 0.6 kcal/mol

OCNOC(=[O:1])[CH:2](F)Cl → OCNO/C([OH:1])=[C:2](\F)Cl ([1,3] hydrogen shift): broken C2-H3; formed O1-H3; Ea = 75.4 ± 0.6 kcal/mol, ΔE 26.3 ± 0.6 kcal/mol

FC1=N[CH2:4][CH2:3][S:2]C1=[NH:1] → F/C(=N/[CH:4]=[CH2:3])C([NH2:1])=[S:2] (rearrangement): broken S2-C3, C4-H5; formed N1-H5; Ea = 63.0 ± 0.6 kcal/mol, ΔE 9.5 ± 0.6 kcal/mol

FC1=NCC[S:3][C:2]1=[NH:1] → F/C(=N/CC[SH:3])[C:2]#[N:1] (rearrangement): broken N1-H4, C2-S3; formed S3-H4; Ea = 68.5 ± 0.6 kcal/mol, ΔE 9.6 ± 0.6 kcal/mol

N=C1S[CH2:1]C[N:2]=C1F → [NH-]C1=C(F)[NH:2]C[CH:1]=[S+]1 (hydrogen shift): broken C1-H3; formed N2-H3; Ea = 71.4 ± 0.6 kcal/mol, ΔE 52.5 ± 2.1 kcal/mol

N=[C:1]1C(F)=N[CH2:4][CH2:3][S:2]1 → N=[C:1]=C(F)N=[CH2:4].[S:2]=[CH2:3] (retro-[4+2] cycloaddition): broken C1-S2, C3-C4; Ea = 72.3 ± 0.6 kcal/mol, ΔE 70.0 ± 0.6 kcal/mol

N=C1C(F)=N[CH2:2]C[S:1]1 → [NH-]C1=C(F)N=[CH:2]C[SH+:1]1 (hydrogen shift): broken C2-H3; formed S1-H3; Ea = 74.8 ± 0.6 kcal/mol, ΔE 67.1 ± 0.6 kcal/mol

N=C1C(F)=N[CH2:3][CH2:2][S:1]1 → N=C(/C(F)=N\[CH:3]=[CH2:2])[SH:1] (rearrangement): broken S1-C2, C3-H4; formed S1-H4; Ea = 75.6 ± 2.1 kcal/mol, ΔE 19.8 ± 0.6 kcal/mol

C[Si](C)(C#[N:2])C[CH3:1] → C[Si]1(C)[C][NH:2][CH2:1]C1 (rearrangement): broken C1-H3; formed C1-N2, N2-H3; Ea = 97.0 ± 0.6 kcal/mol, ΔE 54.9 ± 0.5 kcal/mol

C[CH2:1][Si:2](C)(C#N)[CH3:3] → C[CH3:1].C[Si:2](C#N)=[CH2:3] (loss of ethane): broken C1-Si2, C3-H4; formed C1-H4; Ea = 97.6 ± 0.5 kcal/mol, ΔE 55.9 ± 0.5 kcal/mol

C[Si:3](C)([CH2:2][CH3:1])[C:4]#[N:5] → C[Si:3](C)([CH3:1])[CH2:2][N+:5]#[C-:4] (rearrangement): broken C1-C2, Si3-C4; formed C1-Si3, C2-N5; Ea = 101.0 ± 0.5 kcal/mol, ΔE 27.6 ± 0.5 kcal/mol

C[Si](C)(C[CH3:1])[C:2]#[N:3] → C[Si]1(C)C[CH2:1][C:2]1=[NH:3] (rearrangement): broken C1-H4; formed C1-C2, N3-H4; Ea = 111.4 ± 0.6 kcal/mol, ΔE 32.5 ± 0.5 kcal/mol